Reactions found by calculation (electronic energies, gas phase; products apart; closed-shell steps only; machine-learned potential)

O=C=C(OCO)[n:1]1cc[c-][nH+:2]1>>O=C=C(OCO)/[N:1]=C/C=C=[NH:2]
broken N1–N2
reaction energy -29.4 ± 0.8 kcal/mol, Ea = 9.7 ± 0.8 kcal/mol

O=[C:1]=C(OCO)n1cc[c-:2][nH+]1>>[O-][c:1]1c(OCO)n2cc[c:2]1[nH+]2
formed C1–C2
reaction energy 34.8 ± 2.1 kcal/mol, Ea = 49.7 ± 0.8 kcal/mol

COC(=N)C1=NC[CH2:1][N:2]2C1[BH:3]2>>COC(=N)C1=NC[CH:1]=[N:2]C1[BH2:3]
broken C1–H4, N2–B3; formed B3–H4
reaction energy 10.1 ± 0.8 kcal/mol, Ea = 28.9 ± 0.8 kcal/mol

COC(=N)C1=N[CH2:1][CH2:2][N:3]2B[CH:4]12>>COC(=N)/C(N=[CH2:1])=[CH:4]/B[N:3]=[CH2:2]
broken C1–C2, N3–C4
reaction energy -5.4 ± 0.8 kcal/mol, Ea = 33.5 ± 0.8 kcal/mol

COC(=N)C1=N[CH2:1]C[N:2]2B[CH:3]12>>COC(=N)C1=[CH:3]B[NH:2]C[CH:1]=N1
broken C1–H4, N2–C3; formed N2–H4
reaction energy -36.5 ± 0.8 kcal/mol, Ea = 52.7 ± 0.8 kcal/mol

COC(C1=NCCN2[BH:2][CH:3]12)=[NH:1]>>COC1=[N:1][BH:2]N2CCN=C1[CH2:3]2
broken N1–H4, B2–C3; formed N1–B2, C3–H4
reaction energy -18.5 ± 0.8 kcal/mol, Ea = 61.3 ± 0.8 kcal/mol

COC(=N)C1=NCC[N:1]2[BH:2][CH:3]12>>COC(=N)C1=NCC[NH:1][B:2]=[CH:3]1
broken N1–C3, B2–H4; formed N1–H4
reaction energy 5.2 ± 0.8 kcal/mol, Ea = 71.1 ± 2.1 kcal/mol

C[C@@H](F)[C@@:1](CP)([OH:2])[F:3]>>CC(F)[C:1](CP)=[O:2].[FH:3]
broken C1–F3, O2–H4; formed F3–H4
reaction energy 9.2 ± 0.6 kcal/mol, Ea = 44.1 ± 0.6 kcal/mol

C[C@@H](F)[C@@:1](O)([F:2])[CH2:3]P>>CC(F)/[C:1](O)=[CH:3]/P.[FH:2]
broken C1–F2, C3–H4; formed F2–H4
reaction energy 16.6 ± 0.6 kcal/mol, Ea = 56.0 ± 0.6 kcal/mol

C[C@@H:1](F)[C@:2](O)(CP)[F:3]>>C/[C:1](F)=[C:2](\O)CP.[FH:3]
broken C1–H4, C2–F3; formed F3–H4
reaction energy 22.0 ± 0.6 kcal/mol, Ea = 56.9 ± 0.6 kcal/mol

O[C@](F)(CP)[C@@H:2]([CH3:1])[F:3]>>OC(F)(CP)[CH:2]=[CH2:1].[FH:3]
broken C1–H4, C2–F3; formed F3–H4
reaction energy 17.3 ± 0.6 kcal/mol, Ea = 68.7 ± 0.6 kcal/mol

C[C@@H:1](F)[C@@:2](F)(CP)[OH:3]>>C/[C:1](F)=[C:2](/F)CP.[OH2:3]
broken C1–H4, C2–O3; formed O3–H4
reaction energy 25.9 ± 0.6 kcal/mol, Ea = 86.9 ± 0.6 kcal/mol

C[C@@H](F)[C@:1](F)([OH:2])[CH2:3]P>>CC(F)[C:1](F)=[O:2].P[CH3:3]
broken C1–C3, O2–H4; formed C3–H4
reaction energy 9.8 ± 0.6 kcal/mol, Ea = 90.3 ± 0.6 kcal/mol

CCC(CO)(OC)[NH:1][CH2:2][Cl:3]>>CCC(CO)(OC)[N:1]=[CH2:2].[ClH:3]
broken N1–H4, C2–Cl3; formed Cl3–H4
reaction energy 17.4 ± 0.7 kcal/mol, Ea = 28.0 ± 0.7 kcal/mol

CC[C:1](CO)([NH:2]CCl)[O:3]C>>CC/[C:1](CO)=[N:2]\CCl.C[OH:3]
broken C1–O3, N2–H4; formed O3–H4
reaction energy 15.3 ± 0.7 kcal/mol, Ea = 51.8 ± 0.7 kcal/mol

CO[C:2](CO)([CH2:1]C)[NH:3]CCl>>CO/[C:2](CO)=[CH:1]/C.ClC[NH2:3]
broken C1–H4, C2–N3; formed N3–H4
reaction energy 18.7 ± 0.7 kcal/mol, Ea = 78.7 ± 0.7 kcal/mol

CO[C:2](NCCl)([CH2:1]C)[CH2:3][OH:4]>>CO[C:2](NCCl)([CH2:3][CH2:1]C)[OH:4]
broken C1–C2, C3–O4; formed C1–C3, C2–O4
reaction energy -8.7 ± 0.7 kcal/mol, Ea = 89.2 ± 0.7 kcal/mol

C/N=C/[CH:1]([Cl:2])[NH:3]N>>C/N=C/[CH:1]=[N:3]/N.[ClH:2]
broken C1–Cl2, N3–H4; formed Cl2–H4
reaction energy 6.8 ± 0.5 kcal/mol, Ea = 23.7 ± 0.5 kcal/mol

C/[N:1]=C/[CH:2](Cl)[NH:3][NH2:4]>>C[NH:1]/C=[CH:2]/Cl.[NH:3]=[NH:4]
broken C2–N3, N4–H5; formed N1–H5
reaction energy 28.3 ± 0.5 kcal/mol, Ea = 56.0 ± 0.5 kcal/mol

C=C(O)/C(=C(\C=N)C=[CH2:1])[SH:2]>>C=C(O)C(/C(C=N)=C\[CH3:1])=[S:2]
broken S2–H3; formed C1–H3
reaction energy -11.1 ± 0.7 kcal/mol, Ea = 23.2 ± 0.7 kcal/mol

C=C/C(C=N)=C(\S)C(=[CH2:1])[OH:2]>>C=C/C(C=N)=C(\S)C([CH3:1])=[O:2]
broken O2–H3; formed C1–H3
reaction energy -11.5 ± 0.7 kcal/mol, Ea = 59.8 ± 0.7 kcal/mol

FC[N:1]1COCCC[CH:2]1[CH2:3][Br:4]>>FC[N:1]1COCCC[CH:2]([Br:4])[CH2:3]1
broken N1–C2, C3–Br4; formed N1–C3, C2–Br4
reaction energy -0.9 ± 0.8 kcal/mol, Ea = 56.8 ± 0.8 kcal/mol

FCN1COCCC[CH:1]1[CH2:2][Br:3]>>FCN1COCCC[C:1]1=[CH2:2].[BrH:3]
broken C1–H4, C2–Br3; formed Br3–H4
reaction energy 13.9 ± 0.8 kcal/mol, Ea = 58.2 ± 0.8 kcal/mol

FCN1CO[CH2:1]CCC1[CH2:2][Br:3]>>FCN1CO[C@@H:1]([Br:3])CC[C@H]1[CH3:2]
broken C1–H4, C2–Br3; formed C1–Br3, C2–H4
reaction energy -6.2 ± 0.8 kcal/mol, Ea = 77.7 ± 0.8 kcal/mol

FC[N:1]1COCC[CH2:2][CH:3]1CBr>>FC[NH:1]COCC/[CH:2]=[CH:3]\CBr
broken N1–C3, C2–H4; formed N1–H4
reaction energy 12.7 ± 0.8 kcal/mol, Ea = 84.8 ± 0.8 kcal/mol

FCN1COCC[CH2:1][CH:2]1[CH2:3]Br>>FCN(COCC[CH3:1])/[CH:2]=[CH:3]\Br
broken C1–C2, C3–H4; formed C1–H4
reaction energy 18.4 ± 0.8 kcal/mol, Ea = 109.7 ± 0.8 kcal/mol

Br/C=C1\C2S[N:2]2[NH:1]1>>Br/C=C(\C1[S+]=[N:2]1)[NH-:1]
broken N1–N2
reaction energy 3.5 ± 2.1 kcal/mol, Ea = 16.7 ± 2.1 kcal/mol

Br/C=C1/N[N:1]2[S:2][CH:3]12>>Br/C=C1/N[N:1]=[C:3]1[SH:2]
broken N1–S2, C3–H4; formed S2–H4
reaction energy -18.9 ± 0.5 kcal/mol, Ea = 29.4 ± 0.5 kcal/mol

Br/C=C1/N[N:1]2[S:2][CH:3]12>>Br/C=C1/N[NH:1][C:3]1=[S:2]
broken N1–S2, C3–H4; formed N1–H4
reaction energy -25.4 ± 0.5 kcal/mol, Ea = 31.7 ± 0.5 kcal/mol

Br/C=C1\C2[N:2]([NH:1]1)[S:3]2>>Br/C=C1\C([SH:3])[N:2]=[N:1]1
broken N1–H4, N2–S3; formed S3–H4
reaction energy -17.2 ± 0.5 kcal/mol, Ea = 49.8 ± 0.5 kcal/mol